Ring opening, calculated (gas phase, electronic energies; from a machine-learned potential, ±0.6 kcal/mol)

(reaction energy, barrier; kcal/mol)
- BC(=C)C1=CNC1C → BC(=C)/C(C=N)=C\C: -15, 28
- COOSSC1=CCC1Cl → C=C/C(=C/Cl)SSOOC: -6, 32
- CC1CN=C1C#CF → C=N/C(C#CF)=C/C: -5, 34
- NCC1=C(O)C(Cl)O[C]1 → NCC(=C=O)/C(O)=C/Cl: -39, 14
- CS[C-]1SC2[S+]3NC123 → CSC(=S)C12[CH-][S+]1N2: -35, 10
- O=C1NC2(OC=C2O)C1=O → O=C/C(O)=C1/NC(=O)C1=O: -35, 18